[1,3] hydrogen shift: 10 computed examples (gas phase, no zero-point energy; closed-shell steps only; machine-learned potential)

barrier in kcal/mol
CC1(CO)BC1 | CC1(C=[OH+])[BH2-]C1 | 11 ± 1
N#C/N=C\C=S | N#CN=C=CS | 67 ± 2
CC1CC1=C=CCN | CC1CC1=C=[C-]C[NH3+] | 64 ± 1
OCONC(=S)Br | OCO/N=C(/S)Br | 36 ± 1
O=C1CCC=NC1COCS | OC1=C(COCS)N=CCC1 | 73 ± 1
NOC1(CP)CPNC1=S | NOC1(CP)CPN=C1S | 42 ± 1
O/C=C(\Cl)C(O)=S | O=C(S)/C(Cl)=C/O | 29 ± 1
CCC(=N)C(C)=S | C=C(S)C(=N)CC | 60 ± 1
CC(C)(C)/C(CF)=C(/N)[SiH3] | CC(C)(C)C(CF)C(=N)[SiH3] | 63 ± 1
C=C1N=C(CC)C(C)N1 | [CH-]=C1N=C(CC)C(C)[NH2+]1 | 84 ± 1